Substituent effects on [R]C1=CCC1 with dimethylborane (addition), calculated (electronic energies, gas phase; relative to separate molecules; lowest routes found; ±3 kJ/mol)

R = methylsulfinyl: CBC.CS(=O)C1=CCC1 → CB(C)C1CCC1S(C)=O

| R | barrier (kJ/mol) | reaction energy (kJ/mol) |
|---|---|---|
| difluoromethyl | 7 | -162 |
| methoxymethyl | 12 | -151 |
| methylsulfinyl | 18 | -165 |
| trifluoromethyl | 18 | -168 |
| chloro | 20 | -155 |